Computed reactions, easiest found (gas phase, no zero-point energy; products apart; from a machine-learned potential)

C=CC1(SCC)CCN1

| product | barrier (kcal/mol) | reaction energy (kcal/mol) | kind |
|---|---|---|---|
| C=CC1=NCC1.CCS | 41.0 ± 0.7 | 13.1 ± 0.6 |  |
| C=CN/C(=C\C)SCC | 57.0 ± 2.1 | -11.3 ± 0.6 |  |
| C=C=C1CCN1.CCS | 57.3 ± 0.6 | 34.9 ± 0.6 |  |
| C=[C-]C1(SCC)CC[NH2+]1 | 65.2 ± 0.6 | 60.7 ± 0.6 | [1,3] hydrogen shift |


ON1C=CC=CC1

| product | barrier (kcal/mol) | reaction energy (kcal/mol) | kind |
|---|---|---|---|
| C=C/C=C\C=N\O | 26.8 ± 0.5 | 1.2 ± 0.5 | ring opening |
| OC1C=CCN=C1 | 41.5 ± 2.1 | -32.6 ± 0.5 | [1,3] shift of a group |
| C1=CC=CCN=1.O | 76.6 ± 0.5 | 19.0 ± 0.5 | loss of water |


CN/C=C(\C)C#COC

| product | barrier (kcal/mol) | reaction energy (kcal/mol) | kind |
|---|---|---|---|
| CN/C=C(\C)C(C)=C=O | 43.1 ± 2.1 | -39.8 ± 0.6 | [1,3] shift of a group |
| COC=C=C(C)C1CN1 | 78.9 ± 0.6 | 0.8 ± 0.6 |  |
| CNCC(C)=C=C1CO1 | 79.2 ± 0.7 | 11.0 ± 0.6 |  |


C=C1C[C@@](N)(O)[C@@H]1[C@@](C)(F)Br

| product | barrier (kcal/mol) | reaction energy (kcal/mol) | kind |
|---|---|---|---|
| C=C1CC(=O)[C@@H]1[C@@](C)(F)Br.N | 40.4 ± 0.8 | 9.3 ± 0.8 | loss of ammonia |
| Br.C=C1CC(N)(O)/C1=C(/C)F | 51.5 ± 0.8 | 20.2 ± 0.8 | loss of hydrogen bromide |
| C=C1CC(N)=C1C(C)(F)Br.O | 60.9 ± 0.8 | 11.1 ± 0.8 | loss of water |